Isomers, calculated energies in kcal/mol (electronic energies, gas phase; best shapes found)

isomer,energy
COC1(C)COCN1,0
C=NC(C)(CO)OC,8 ± 1
COC/N=C(/C)CO,12 ± 1

isomer,energy
CC(C)(F)C(=O)F,0
CC(=O)C(C)(F)F,6 ± 1
C=C(F)C(C)(O)F,20 ± 1
C[C@]1(F)O[C@]1(C)F,24 ± 1

isomer,energy
CC[C@H]1SC[C@@H](F)[C@H]1C,0
CCC(SC)/C(C)=C\F,19 ± 1
CSC(C)C/C(C)=C\F,20 ± 1

isomer,energy
CCC#CCCF,0
C=C=C(CC)CF,1 ± 1
FCCC=C1CC1,7 ± 1

isomer,energy
C/C=C(\CC)SO,0
C=CC(CC)SO,3 ± 1
CCC1(SO)CC1,7 ± 1

isomer,energy
CS/C=C\C=O,0
[CH2-][S+]1CC=CO1,39 ± 1
C#CCS(C)=O,40 ± 1
C=C=COSC,44 ± 1
C[S+]1C/C1=C/[O-],49 ± 1
[CH-]=C=C[S+](C)O,62 ± 1
C#CC[S+]([CH2-])O,69 ± 1

isomer,energy
CCC1=C(C)C=NCC1,0
CC[C@]12CN=C[C@@]1(C)C2,9 ± 1
C=N/C=C(/C)C(=C)CC,23 ± 1
C=C(CC)C1(C)C=NC1,30 ± 1

isomer,energy
CC#CC(F)(F)F,0
CC(F)=C=C(F)F,17 ± 1
CC1=C(F)C1(F)F,27 ± 1

isomer,energy
CC[C@H]1C[C@@H](S)[C@@H]2C[C@H]12,0
C=C(C)C(CC)CC=S,6 ± 1
C/C=C/C(CC)CC=S,7 ± 1
C=CCC(CC)CC=S,9 ± 1
CCC(CC=S)C1CC1,14 ± 1
CCC(/C=C/S)C1CC1,15 ± 1

isomer,energy
CCC(=C=S)C(C)=S,0
CC=C=C(S)C(C)=S,15 ± 1
C/C=C1\S\C1=C(/C)S,18 ± 1
C=C1S/C1=C(\C)SC,22 ± 1
CCC1=C(C(C)=S)S1,26 ± 1
C/C(S)=C1\SC12CC2,29 ± 1
CCC1=C([S-])C(C)=[S+]1,42 ± 2